Isomers, calculated energies in kcal/mol (gas phase, no zero-point energy; best shapes found; ±0.7 kcal/mol)

CCCNC(=O)CS < CCC/N=C(/O)CS < CCCN/C(O)=C\S < CCC[NH2+]/C([O-])=C\S
0.0, 15.5, 21.7, 36.0

O=C(CC(F)F)NCC1CCC1 < CCCC/C=N/C(=O)CC(F)F < O/C(CC(F)F)=N/CC1CCC1 < O/C(=C\C(F)F)NCC1CCC1
0.0, 0.3, 16.4, 24.6

C=NC[C@@]1([C@@H](C)S)CS1 < C/C(S)=C1/CSN(C)C1 < C=NC/C(CS)=C(\C)S < CC(=S)C1(CS)CN1C
0.0, 0.9, 3.0, 12.8

N#CCCC1CCNC(=O)C1 < N#CCCC(=O)N1CCCC1 < C=CCCNC(=O)CCC#N < N#CCCC1=NCCCCO1 < C=CCC[NH2+]/C([O-])=C/CC#N
0.0, 6.5, 18.9, 27.2, 59.9

CC#Cc1cc(=O)[nH]c(=O)[nH]1 < CC#Cc1cc(=O)nc(O)[nH]1 < CC#CC1=[NH+]C([O-])=NC(=O)C1
0.0, 17.6, 42.4

CP(C)(=O)CC(=O)NCS < CP(C)(=O)/C=C(\O)NCS < CP1(C)(O)CC(=O)N1CS < CP(C)CC(=O)NCSO
0.0, 13.1, 28.8, 45.9

C/C(=[NH+]/N)O[B-](F)(F)F < CC(F)(NN)OB(F)F < CC(N=[NH2+])O[B-](F)(F)F < C=C(NN)[OH+][B-](F)(F)F
0.0, 26.3, 32.8, 37.6

C=CCCNC(=O)CC#CC < CC#CCC(=O)N1CCC1C < C=CCCN/C(O)=C\C#CC < CC#CCC1NCC=CCO1
0.0, 8.3, 19.8, 23.8

O=CCC(=O)C(=S)ON=S < O=C(C(=S)ON=S)C1CO1 < O=NSOC(=C=S)C1CO1
0.0, 23.2, 45.5

CCc1cc(=O)[nH]c(=O)[nH]1 < CCc1cc(O)nc(=O)[nH]1 < CCC1=NC(=O)NC(=O)C1 < CCc1cc(=O)nc(O)[nH]1 < CCC1=[NH+]C([O-])=NC(=O)C1
0.0, 11.1, 14.8, 18.1, 41.5